Computed reactions and their energies (gas phase, no zero-point energy; relative to the pair in contact; products in contact; machine-learned potential, ±0.018 eV)

C=C[O-].COCCC=C=O

| product | reaction energy (eV) | kind |
|---|---|---|
| C=CO.COCCC#C[O-] | 0.10 | hydrogen transfer between molecules |
| CC=O.COCCC#C[O-] | 0.12 | hydrogen transfer between molecules |
| C=CO/C=C(/[O-])CCOC | 0.05 |  |

COCC=C=O.[CH2-]C#N

| product | reaction energy (eV) | kind |
|---|---|---|
| CC#N.COCC#C[O-] | -0.71 | hydrogen transfer between molecules |